Loss of fluoromethane, calculated barrier (gas phase, electronic energies; closed-shell steps only)

barrier in kcal/mol
- COC(F)C(C)=C=O → CC(=C=O)C=O.CF: 78.3 ± 0.6
- CC(CF)C1=NCC1 → C=CC1=NCC1.CF: 84.4 ± 2.1
- CN(CF)CCS → C/N=C/CS.CF: 92.0 ± 2.1
- CC(C)(C)C(C)(C)F → CC(C)=C(C)C.CF: 106.9 ± 0.6